Computed reactant, transition state and product (gas phase, no zero-point energy; ±3 kJ/mol)

C=CCCCOC(C)N → C=CCCCO.CC=N

Reactant (Å):
C 3.25 -0.09 1.40
C 2.92 0.19 0.15
C 1.71 -0.35 -0.55
C 0.75 0.77 -0.95
C -0.50 0.25 -1.65
O -1.27 -0.63 -0.85
C -2.03 0.02 0.18
C -1.50 -0.42 1.53
N -3.43 -0.29 0.08
H 2.66 -0.76 2.01
H 4.13 0.34 1.86
H 3.55 0.87 -0.42
H 2.01 -0.89 -1.45
H 1.19 -1.06 0.09
H 1.25 1.47 -1.62
H 0.46 1.34 -0.06
H -1.12 1.09 -1.99
H -0.21 -0.33 -2.53
H -1.92 1.10 0.05
H -2.08 0.05 2.33
H -0.45 -0.15 1.63
H -1.59 -1.50 1.62
H -3.56 -1.29 0.19
H -3.77 -0.05 -0.84

Transition state (Å), 229 kJ/mol above it:
C 3.47 -0.20 1.02
C 2.99 0.08 -0.19
C 1.66 -0.38 -0.70
C 0.73 0.80 -0.97
C -0.58 0.39 -1.63
O -1.29 -0.52 -0.82
C -2.29 0.17 0.61
C -1.75 -0.40 1.87
N -3.41 -0.27 0.00
H 2.91 -0.81 1.72
H 4.43 0.17 1.34
H 3.58 0.69 -0.86
H 1.80 -0.93 -1.64
H 1.19 -1.06 0.01
H 1.23 1.53 -1.63
H 0.52 1.32 -0.03
H -1.19 1.28 -1.82
H -0.38 -0.09 -2.59
H -2.02 1.20 0.39
H -2.32 0.01 2.71
H -0.71 -0.13 2.01
H -1.85 -1.48 1.87
H -3.71 -1.15 0.42
H -2.54 -0.54 -0.91

Product (Å), at 36 kJ/mol:
C 4.54 0.27 -0.49
C 3.61 0.42 -1.43
C 2.19 -0.04 -1.31
C 1.20 1.11 -1.41
C -0.24 0.64 -1.34
O -0.45 0.03 -0.09
C -2.94 -0.62 1.89
C -3.91 -0.97 2.97
N -3.00 -0.99 0.67
H 4.31 -0.24 0.44
H 5.55 0.63 -0.63
H 3.88 0.93 -2.36
H 1.97 -0.76 -2.11
H 2.05 -0.56 -0.36
H 1.35 1.64 -2.36
H 1.38 1.82 -0.61
H -0.91 1.50 -1.48
H -0.44 -0.06 -2.16
H -2.10 0.01 2.16
H -4.32 -0.06 3.42
H -3.39 -1.51 3.76
H -4.72 -1.58 2.59
H -3.81 -1.58 0.50
H -1.34 -0.36 -0.08

Changing bonds at start, saddle and product (Å; atoms numbered as listed): O6-C7 1.43, 1.87, 3.24; N9-H24 1.01, 1.30, 1.92; O6-H24 2.57, 1.25, 0.97


CC#CC(=O)C1=C(C)C1 → C=C1CC12C(=O)/C2=C\C

Reactant (Å):
C -1.09 -2.52 -2.12
C -0.77 -1.14 -1.78
C -0.51 0.01 -1.51
C -0.20 1.38 -1.14
O -0.31 2.31 -1.92
C 0.25 1.55 0.23
C 0.58 1.00 1.36
C 0.77 -0.18 2.22
C 0.71 2.51 1.29
H -0.24 -2.99 -2.61
H -1.93 -2.55 -2.81
H -1.34 -3.09 -1.23
H 1.82 -0.23 2.53
H 0.17 -0.09 3.12
H 0.51 -1.09 1.70
H -0.02 3.13 1.80
H 1.70 2.94 1.22

Transition state (Å), 211 kJ/mol above it:
C -0.31 -2.34 -1.26
C -0.21 -0.91 -0.86
C -0.58 0.22 -1.32
C -0.80 1.64 -1.09
O -1.08 2.48 -1.91
C -0.37 1.81 0.29
C 0.11 1.05 1.29
C 0.16 -0.25 1.75
C 0.92 2.26 0.95
H 0.65 -2.68 -1.65
H -1.07 -2.48 -2.02
H -0.55 -2.96 -0.39
H 0.97 -0.56 2.40
H -0.76 -0.81 1.84
H 0.30 -0.76 0.27
H 0.88 3.12 1.61
H 1.85 2.13 0.42

Product (Å), at 56 kJ/mol:
C -0.14 -1.83 -2.46
C 0.38 -1.24 -1.19
C -0.08 -0.10 -0.68
C -0.97 1.03 -0.70
O -1.84 1.67 -1.23
C -0.02 0.90 0.43
C 0.06 0.97 1.87
C -0.41 0.54 3.03
C 1.03 1.77 1.12
H 0.67 -1.94 -3.18
H -0.91 -1.20 -2.89
H -0.55 -2.83 -2.28
H 0.02 0.89 3.96
H -1.23 -0.16 3.08
H 1.15 -1.78 -0.66
H 0.89 2.84 1.06
H 2.06 1.42 1.07

Bond lengths, start to saddle to product (Å; atoms in order): C8-H15 1.09, 1.57, 4.63; C2-H15 3.70, 1.25, 1.08; C3-C6 2.45, 2.28, 1.49


CC1=C=C(N=S)OCN1 → C=O.CC(=N)C#CN=S (retro-[4+2] cycloaddition)

Reactant (Å):
C 0.89 -0.24 2.12
C 0.35 -0.35 0.74
C 1.12 -0.28 -0.40
C 0.59 0.39 -1.47
N 1.29 0.60 -2.60
S 0.74 1.64 -3.70
O -0.72 0.86 -1.34
C -1.49 -0.16 -0.76
N -0.98 -0.50 0.56
H 1.91 0.12 2.08
H 0.90 -1.21 2.60
H 0.29 0.44 2.72
H -1.46 -1.05 -1.40
H -2.51 0.21 -0.67
H -1.60 -0.56 1.35

Transition state (Å), 123 kJ/mol above it:
C 0.87 -0.15 2.15
C 0.36 -0.43 0.77
C 1.20 -0.19 -0.35
C 0.95 0.41 -1.45
N 1.39 0.77 -2.62
S 0.70 1.70 -3.70
O -1.00 0.93 -1.32
C -1.64 -0.10 -0.97
N -0.84 -0.86 0.52
H 1.95 -0.17 2.18
H 0.47 -0.87 2.86
H 0.53 0.85 2.45
H -1.62 -1.00 -1.59
H -2.59 0.06 -0.44
H -1.40 -1.03 1.35

Product (Å), at 32 kJ/mol:
C 1.16 -0.26 2.22
C 0.24 -0.41 1.04
C 0.73 0.13 -0.20
C 1.10 0.65 -1.24
N 1.52 1.06 -2.42
S 1.07 2.48 -2.97
O -1.87 0.74 -2.44
C -2.16 -0.22 -1.77
N -0.91 -0.95 1.04
H 2.10 -0.76 2.02
H 0.70 -0.68 3.11
H 1.38 0.80 2.39
H -1.57 -1.14 -1.77
H -3.04 -0.21 -1.11
H -1.13 -1.29 1.97

Changing bonds at start, saddle and product (Å; atoms numbered as listed): C4-O7 1.39, 2.02, 3.20; C8-N9 1.46, 1.86, 3.16